Reactions found by calculation (gas phase, no zero-point energy; reactants and products apart; machine-learned potential, ±0.6 kcal/mol)

CC(=S)C([CH2:3][O:2]C#[CH:1])=[CH2:4]>>CC(=S)C(=[CH2:3])[CH2:4][CH:1]=C=[O:2]
broken O2-C3; formed C1-C4
ΔE -40.7 kcal/mol, barrier 18.3 kcal/mol

CO[CH:4]=[CH2:3].N#COc1c[cH:2]cc[cH:1]1>>CO[C@@H:4]1[C@H:2]2C=C[C@H:1](C(OC#N)=C2)[CH2:3]1
formed C1-C3, C2-C4
ΔE +3.8 kcal/mol, barrier 38.2 kcal/mol

CO[CH:4]=[CH2:3].N#COc1c[cH:1]cc[cH:2]1>>CO[C@H:4]1[C@H:2]2C=C[C@H:1](C=C2OC#N)[CH2:3]1
formed C1-C3, C2-C4
ΔE +4.2 kcal/mol, barrier 38.5 kcal/mol

Br[CH2:3][CH:2]1C[SiH2]C(=[S:1])[S:4]1>>Br/[CH:3]=[CH:2]/C[SiH2]C([SH:1])=[S:4]
broken C2-S4, C3-H5; formed S1-H5
ΔE +19.9 kcal/mol, barrier 54.2 kcal/mol

BrCC1C[SiH2:2]C(=[S:1])S1>>BrCC1C[SiH:2]=C([SH:1])S1
broken Si2-H3; formed S1-H3
ΔE +27.8 kcal/mol, barrier 54.8 kcal/mol

Br[CH2:3][CH:2]1C[SiH2]C(=[S:1])[S:4]1>>Br/[CH:3]=[CH:2]\C[SiH2]C([SH:1])=[S:4]
broken C2-S4, C3-H5; formed S1-H5
ΔE +17.9 kcal/mol, barrier 55.0 kcal/mol

S=C1[SiH2]C[CH:1]([CH2:2][Br:3])S1>>S=C1[SiH2]C[C:1](=[CH2:2])S1.[BrH:3]
broken C1-H4, C2-Br3; formed Br3-H4
ΔE +18.3 kcal/mol, barrier 61.4 kcal/mol

S=[C:1]1[SiH2]C[CH:2](CBr)[S:3]1>>S=[CH:1][SiH2]C[C:2](CBr)=[S:3]
broken C1-S3, C2-H4; formed C1-H4
ΔE +24.5 kcal/mol, barrier 67.7 kcal/mol

BrC[CH:3]1[CH2:2][SiH2]C(=[S:1])[S:4]1>>BrC/[CH:3]=[CH:2]/[SiH2]C([SH:1])=[S:4]
broken C2-H5, C3-S4; formed S1-H5
ΔE +19.3 kcal/mol, barrier 72.5 kcal/mol